Easiest reactions found, calculated (electronic energies, gas phase; reactants and products apart; ±0.6 kcal/mol)

reaction, reaction energy, barrier (kcal/mol)
C=CC(C)(/N=C/O)OC>>C=CC(C)(NC=O)OC,-9,41
C=CC(C)(/N=C/O)OC>>C/C=C(C)\N=C\O.C=O,+9,48
C=CC(C)(/N=C/O)OC>>C/C=C(C)/N=C/O.C=O,+9,49
C=CC(C)(/N=C/O)OC>>C=C/C(C)=N\CO.C=O,+22,51
C=CC(C)(/N=C/O)OC>>C=C/C(C)=N/CO.C=O,+21,52
ClC1N=N1.O=C(Cl)C(F)=S>>O=C(Cl)C(F)(S)N1N=C1Cl,+1,37
ClC1N=N1.O=C(Cl)C(F)=S>>O=C(C(F)=S)N1C(Cl)N1Cl,+10,44
ClC1N=N1.O=C(Cl)C(F)=S>>O/C(Cl)=C(/F)SC1(Cl)N=N1,0,49
ClC1N=N1.O=C(Cl)C(F)=S>>FC1=C(Cl)ON2C(Cl)N2S1,+50,50
C=C=C(NC)OC=S>>C=C(C=S)C(=O)NC,-46,21
C=C=C(NC)OC=S>>C=C=C=NC.O=CS,+13,24
C=C=C(NC)OC=S>>CC#CNC.O=C=S,-25,34
N#CSOCN>>C=N.N#CSO,+22,40
N#CSOCN>>N=C=S.NC=O,-26,42
N#CSOCN>>N=C1NCOS1,-5,69